[3+2] cycloaddition, calculated barrier and reaction energy (electronic energies, gas phase; relative to separate molecules; machine-learned potential)

barrier, reaction energy in eV
- C=C/C=N\C.C=[O+][O-] → C=CC1OOCN1C: -0.25 ± 0.02, -2.48 ± 0.03
- C=NCCCO.C=[O+][O-] → OCCCN1COOC1: -0.12 ± 0.03, -2.38 ± 0.03
- C/N=C/c1ccco1.O=[O+][O-] → C/N=C/C1=C[C@H]2OOO[C@H]2O1: 0.19 ± 0.09, -1.95 ± 0.09
- C/N=C/c1ccccc1.C=[O+][O-] → C/N=C/C1=C[C@H]2COO[C@H]2C=C1: 0.35 ± 0.04, -1.43 ± 0.04
- C#[N+][O-].C=NCO → OCN1C=NOC1: 0.46 ± 0.02, -1.79 ± 0.02
- C#[N+][O-].C/N=C\C=O → C/N=C\C1OC=NO1: 0.55 ± 0.02, -1.54 ± 0.02
- C/N=C/C(=O)OC.C=[N+](C)[O-] → COC(=O)C1ON(C)CN1C: 0.58 ± 0.03, -0.98 ± 0.04
- C=NCSC.C=[N+](C)[O-] → CSCN1CON(C)C1: 0.61 ± 0.03, -1.04 ± 0.03
- C#[N+][O-].C/N=C/CO → CN1C=NOC1CO: 0.62 ± 0.02, -1.75 ± 0.02
- C/N=C/CCO.C=[N+](C)[O-] → CN1CN(C)C(CCO)O1: 0.63 ± 0.03, -0.89 ± 0.03
- C/N=C/C=O.CN=[N+]=[N-] → CN1N=NC(C=O)N1C: 1.09 ± 0.03, -0.08 ± 0.03
- C/N=C/CC#N.[N-]=[N+]=N → C/N=C/Cc1nnn[nH]1: 1.17 ± 0.03, -1.21 ± 0.03
- C=NCC(F)(F)F.CN=[N+]=[N-] → CN1N=NCN1CC(F)(F)F: 1.23 ± 0.03, -0.24 ± 0.03
- C/N=C/c1ccc(Cl)cc1.C=[N+]=[N-] → C/N=C/[C@]12C=CC(Cl)=C[C@H]1N=NC2: 1.24 ± 0.04, -0.01 ± 0.04
- C=NCCN.[N-]=[N+]=N → NCCN1CN=NN1: 1.40 ± 0.02, -0.09 ± 0.02